Isomers by computed energy, kcal/mol (gas phase, electronic energies; best shapes found; ±0.6 kcal/mol)

C[C@@]12CN[C@@H](C1)SN2  0
CC1(NS)CC=NC1  6
C/C=N\C/C(C)=N/S  16
C=CNC/C(C)=N/S  16
C=NCC/C(C)=N/S  18
C/N=C\C/C(C)=N/S  19
C[C@@]12CN[C@@H](C1)N2S  24
C=CNCC(=C)NS  25

---

Nc1ccnc(O)c1  0
Nc1cc[nH]c(=O)c1  0
NC1=CC=NC(=O)C1  21
N=C1C=CN=C(O)C1  24
NC1=C=CN=C(O)C1  69

---

C/C=C(/CCN)N=O  0
C[C@@H]1/C(=N/O)[C@@H]1CN  9
C[C@H]1[C@@H](CN)[C@H]1N=O  10
C[C@H]1[C@H]2CN[C@]21NO  20

---

OB(O)CC=S  0
OB(O)/C=C/S  3
OB1OC1CS  36

---

Oc1cc(F)ccn1  0
O=c1cc(F)cc[nH]1  0
O=C1CC(F)=CC=N1  24
OC1=NC=C=C(F)C1  72

---

CS(=O)(=O)NCC(=O)O  0
CS(=O)(=O)NC=C(O)O  19
CS(=O)(O)=NCC(=O)O  20
CS1(=O)=NCC(O)(O)O1  36
CS(=O)(=O)N1CC1(O)O  37
CS1(=O)(O)NCC(=O)O1  39
C=S(=O)(O)NCC(=O)O  47
C=S1(=O)NCC(O)(O)O1  54

---

C=C1[C@@H](N)CC[C@@H]1BN  0
N[C@H]1CC[C@@H]2BNC[C@@H]12  2
C=C(C=N)C(BN)CC  7
C[C@]12N[C@H]1CC[C@@H]2BN  8
C=CC(N)/C(C)=C/BN  14
C=CC(BN)/C(C)=C/N  16
C=CC(BN)CCC=N  16

---

C/C=N/C(C)(Br)C/C=N/N  0
C/C=N/C(C)(Br)/C=C/NN  8
C=CN1[C@@H](CNN)[C@@]1(C)Br  35

---

O/N=C/CSC=S  0
O=NSC/C=C/S  15
O=N[C@@H]1CS[C@@H]1S  19
O=NC(C=S)CS  22

---

C=C(C#CC)C(N)=O  0
CC#C/C=C/C(N)=O  1
CC#CC1=CC1(N)O  57